Calculated reactions, lowest barriers found (gas phase, no zero-point energy; reactants and products apart; closed-shell steps only)

reaction, barrier, reaction energy (kcal/mol)
C[C@@]12C=C[C@@H]1CO2 >> CC1=CC=CCO1  36 ± 2  -36 ± 1
C[C@@]12C=C[C@@H]1CO2 >> CC1=C[C@@H]2OC[C@H]12  50 ± 1  1 ± 1
C[C@@]12C=C[C@@H]1CO2 >> CC1=CCC1C=O  52 ± 1  -22 ± 1
C[C@@]12C=C[C@@H]1CO2 >> C=O.CC1=CC=C1  53 ± 1  45 ± 1
C[C@@]12C=C[C@@H]1CO2 >> C=C1C=CC1CO  56 ± 1  -8 ± 1
N=C1CC(F)(CN)C1=O >> C=N.N=C1CC(F)=C1O  47 ± 1  33 ± 1
N=C1CC(F)(CN)C1=O >> F.N=C1C/C(=C/N)C1=O  64 ± 1  0 ± 1
N=C1CC(F)(CN)C1=O >> N=C1CC(F)=C1OCN  65 ± 1  12 ± 1
N=C1CC(F)(CN)C1=O >> N[C@@]12C[C@@](F)(CN1)C2=O  72 ± 1  2 ± 1
N=C1CC(F)(CN)C1=O >> CC(F)(CN)C(=O)C#N  84 ± 1  -18 ± 1
C/C=C(/C(C)C)C(C)F >> C=C/C(=C\C)C(C)C.F  57 ± 1  12 ± 1
C/C=C(/C(C)C)C(C)F >> C=C/C(=C/C)C(C)C.F  58 ± 1  14 ± 1
C/C=C(/C(C)C)C(C)F >> C.C=C/C(=C/F)C(C)C  82 ± 1  21 ± 1
FC1CSS1 >> FC1CS1=S  39 ± 2  18 ± 1
FC1CSS1 >> FSC1CS1  56 ± 1  15 ± 1
FC1CSS1 >> C1=CSS1.F  56 ± 1  8 ± 1
FC1CSS1 >> FCC1SS1  63 ± 1  -1 ± 1
CC#CC1CS1.CN1SC1(C)C >> CC#CC1CSS1.CN=C(C)C  41 ± 1  -17 ± 1
C/C(Cl)=C(/P)C=C1NN1 >> CC1(Cl)NC(=N)C=C1P  27 ± 2  -70 ± 1
C/C(Cl)=C(/P)C=C1NN1 >> C/C(Cl)=C(P)\C=C1\[N-][NH2+]1  44 ± 1  16 ± 1
C/C(Cl)=C(/P)C=C1NN1 >> C/C(Cl)=C(/P)[C@@H]1[C@@H]2NN12  72 ± 1  14 ± 1
C/C(=C/S)CCl.O=C(O)C(=O)Cl >> C[C@@](C=S)(CCl)[C@](O)(Cl)C(=O)O  25 ± 1  -12 ± 1
C/C(=C/S)CCl.O=C(O)C(=O)Cl >> CC(C=S)(CCl)C(O)(O)C(=O)Cl  27 ± 1  -3 ± 1
C/C(=C/S)CCl.O=C(O)C(=O)Cl >> C/C(=C\Cl)C(S)C(O)(O)C(=O)Cl  39 ± 1  -7 ± 1
C=CCP(C)N.CC1=C(O)C1F >> CP(N)CCC[C@@]1(C)C(=O)[C@H]1F  31 ± 1  -29 ± 1
C=CCP(C)N.CC1=C(O)C1F >> CC1=C(F)C1(O)CCCP(C)N  42 ± 1  -16 ± 1
C=CCP(C)N.CC1=C(O)C1F >> CC1=C(O[C@@H](C)CP(C)N)[C@@H]1F  42 ± 1  -19 ± 1
COC1(O)C=CCC1=S >> CO.O=C1C=CCC1=S  45 ± 1  9 ± 1
COC1(O)C=CCC1=S >> C=O.OC1=CCCC1=S  47 ± 1  2 ± 1
COC1(O)C=CCC1=S >> COC1=CC=CC1=S.O  60 ± 1  14 ± 1
COC1(O)C=CCC1=S >> CO[C@@]12O[C@@H]1CCC2=S  77 ± 1  12 ± 1
COC1(O)C=CCC1=S >> C=CCC(=S)C(=O)OC  79 ± 1  -4 ± 1
C/C=C\N(O)S.C=C1CN=C1P >> C=C1C=N[C@@]1(P)[C@H](C)CN(O)S  38 ± 1  -25 ± 1
CB/C(=C\N)C1(C)CC[SiH2]1 >> CB[C@@H](C=N)[C@@]1(C)CC[SiH2]1  54 ± 1  10 ± 1
CP(C)SCN >> CP(C)[NH2+]C[S-]  41 ± 1  34 ± 1
CP(C)SCN >> C=N.CP(C)S  42 ± 1  23 ± 1
CP(C)SCN >> C=PC.NCS  70 ± 1  42 ± 1